Calculated reactions, lowest barriers found (electronic energies, gas phase; reactants and products apart; from a machine-learned potential, ±0.8 kcal/mol)

{"reactant": "C=NN(C)C(O)=C(S)S", "reactions_kcal_mol": [{"product": "C#N.C/N=C(\\O)C(S)S", "reaction_energy": -17.4, "barrier": 33.6, "type": "loss of hydrogen cyanide"}, {"product": "C#N.C/N=C(/O)C(S)S", "reaction_energy": -18.3, "barrier": 37.6, "type": "loss of hydrogen cyanide"}]}

---

{"reactant": "CC#CCC#N.[CH2-][S+](C)C", "reactions_kcal_mol": [{"product": "C/C(=[C-]/CC#N)C[S+](C)C", "reaction_energy": -1.1, "barrier": 17.3, "type": "addition"}, {"product": "CC#CC/[C-]=N\\C[S+](C)C", "reaction_energy": 46.1, "barrier": 47.4, "type": "addition"}]}

---

{"reactant": "C=CC(OC/C=C\\O)P(C)C", "reactions_kcal_mol": [{"product": "C/C=C/P(C)C.O=C/C=C\\O", "reaction_energy": -0.9, "barrier": 46.8}, {"product": "C=CC(OCCC=O)P(C)C", "reaction_energy": -7.8, "barrier": 66.3, "type": "[1,3] hydrogen shift"}, {"product": "CP(C)[C@@H]1OC[C@@H]2[C@@H]1C[C@@H]2O", "reaction_energy": 11.5, "barrier": 92.4}]}

---

{"reactant": "ClC1=CCN=C1.N#C[C@@H]1C[C@@H]1O", "reactions_kcal_mol": [{"product": "N=C([C@@H]1N=CC=C1Cl)[C@@H]1C[C@@H]1O", "reaction_energy": -11.4, "barrier": 31.4, "type": "addition"}]}